Computed reactions and their energies (gas phase, electronic energies; relative to separate molecules; products apart, ions in contact; closed-shell steps only)

Start: C=CC(C#N)NCN
→ C=CC(C#N)N=C.N: reaction energy 60 ± 2 kJ/mol
→ C[C@H]1NCN[C@@H]1C#N: reaction energy -59 ± 2 kJ/mol
→ C=CC1NCNC1=N: reaction energy -30 ± 2 kJ/mol
→ C=CC(N)C#N.C=N: reaction energy 76 ± 2 kJ/mol
→ CCC(C#N)/N=C/N: reaction energy -87 ± 2 kJ/mol


Start: C[Si](N)(O)N=O.NC=C=C1CC1
→ C[Si@](N)(N=O)O[C@H](N)C=C1CC1: reaction energy -118 ± 9 kJ/mol


Start: CC1=CC(C)(C#N)OC1
→ C#N.Cc1coc(C)c1: reaction energy 28 ± 3 kJ/mol
→ C=C(C#N)/C=C(/C)CO: reaction energy 41 ± 3 kJ/mol
→ C.Cc1coc(C#N)c1: reaction energy 9 ± 3 kJ/mol


Start: COCO/C(OC[SiH3])=[O+]/C
→ C/[O+]=C\OC[SiH3].C=O.C=O: reaction energy 133 ± 3 kJ/mol
→ C=O.C[O+](C)C(=O)OC[SiH3]: reaction energy 111 ± 3 kJ/mol